[1,3] shift of a group: 10 computed examples (gas phase, electronic energies; closed-shell steps only; from a machine-learned potential)

(barrier, reaction energy; kcal/mol)
CN1CC(C=O)C1 → CN1CC=COC1: 41.6 ± 0.6, -10.0 ± 0.5
CC(C)(C)C(C#[O+])C(=O)O → CC(=O)C(C(=O)O)[C+](C)C: 51.0 ± 0.4, 7.7 ± 0.4
BrC1=N[C@@H]2C[C@@H]2CO1 → Br[C@@]12C[C@@H](C=N1)CO2: 52.9 ± 2.1, -6.4 ± 0.6
CC#CCC(=S)S → C=C=C(C)C(=S)S: 62.5 ± 0.5, -3.5 ± 0.5
O=C(C[O-])Cc1ccc(Cl)cc1 → O=[C-]COCc1ccc(Cl)cc1: 66.4 ± 0.9, 43.4 ± 0.9
O=C(C[O-])Cc1ccccc1 → O=[C-]COCc1ccccc1: 67.2 ± 0.5, 42.3 ± 0.5
O=C(C[O-])CC(F)F → O=[C-]COCC(F)F: 69.2 ± 0.6, 39.9 ± 0.6
C=C(C)[C@@H](F)S[C@@H](C)N → C=C(C)[C@@H](F)[NH2+][C@H](C)[S-]: 71.3 ± 0.6, 25.9 ± 0.6
C=C1[C@@H](N)CO[C@@H]1Cl → NCC1=CCOC1Cl: 71.7 ± 2.1, -2.5 ± 0.6
C/C=C(\OC)C(O)F → CC(C)C(=O)C(O)F: 77.3 ± 2.1, -22.9 ± 0.6